Computed reactions and their energies (gas phase, no zero-point energy; products apart; ±0.6 kcal/mol)

O=C1C[SiH2]N=C[C:2]1([NH2:1])[Br:3] → O=C1C[SiH2]N=C[C:2]1=[NH:1].[BrH:3] (loss of hydrogen bromide): broken N1–H4, C2–Br3; formed Br3–H4; ΔE 19.4 kcal/mol

O=C1C[SiH2][N:3]=[CH:2]C1(Br)[NH2:1] → O=C1C[SiH2][NH:3][C@H:2]2[C@]1(Br)[NH:1]2 (rearrangement): broken N1–H4; formed N1–C2, N3–H4; ΔE 14.9 kcal/mol


C[SiH2:1]C[C:2]#CC#[C:3]O → C[SiH:1]1C[C:2]1=C=C=[CH:3]O (rearrangement): broken Si1–H4; formed Si1–C2, C3–H4; ΔE 5.7 kcal/mol


C/C(=[CH:1]\O)[O:2][CH:3](N(C)C)[CH3:4] → CC([CH2:1]O)=[O:2].CN(C)[CH:3]=[CH2:4] (fragmentation): broken O2–C3, C4–H5; formed C1–H5; ΔE 1.0 kcal/mol


CC(=[S:1])[CH:2](F)[C:3](C)(C)[CH3:4] → C/C([SH:1])=[CH:2]\F.C[C:3](C)=[CH2:4] (fragmentation): broken C2–C3, C4–H5; formed S1–H5; ΔE 29.4 kcal/mol

CC(C)(C)C(F)C([CH3:1])=[S:2] → CC(C)(C)C(F)C(=[CH2:1])[SH:2] ([1,3] hydrogen shift): broken C1–H3; formed S2–H3; ΔE 4.1 kcal/mol

CC(=[S:1])[CH:2](F)C(C)(C)C → C/C([SH:1])=[C:2](\F)C(C)(C)C ([1,3] hydrogen shift): broken C2–H3; formed S1–H3; ΔE 5.3 kcal/mol